Calculated barriers (gas phase, electronic energies; closed-shell steps only)

reaction, barrier (kcal/mol)
CCC(CC)=C(C)C(O)Cl>>CCC(CC)=C(C)C=O.Cl  22 ± 1
CCC(CC)=C(C)C(O)Cl>>CCC(Cl)(CC)/C(C)=C\O  38 ± 1
CCC(CC)=C(C)C(O)Cl>>CCC(CC)[C@@]1(C)O[C@@H]1Cl  66 ± 1
CSCS(C)(=O)=O>>CSC=S(C)(=O)O  60 ± 1
CSCS(C)(=O)=O>>C=S(=O)(O)CSC  64 ± 1
CSCS(C)(=O)=O>>C=S.C=S(C)(=O)O  75 ± 1
CSCS(C)(=O)=O>>CS1(=O)(O)CSC1  79 ± 1
CSCS(C)(=O)=O>>C[O+]=S(C)(=O)C[S-]  84 ± 1
CSCS(C)(=O)=O>>C=S(C)(=O)OSC  89 ± 2
CSCS(C)(=O)=O>>C=O.CSS(C)=O  98 ± 1
CSCS(C)(=O)=O>>CCS(=O)(=O)SC  99 ± 1
C=C=CC1(N)CCN1>>C#CC.NC1=NCC1  48 ± 1
C=C=CC1(N)CCN1>>C=C/C=C(/N)CC=N  48 ± 1
C=C=CC1(N)CCN1>>C=C=CC(=N)CCN  54 ± 1
C=C=CC1(N)CCN1>>C#C/C=C(\N)CCN  63 ± 1
C=C=CC1(N)CCN1>>C=C=CC(=C)N.C=N  63 ± 2
C=C=CC1(N)CCN1>>C=C=CC1=NCC1.N  63 ± 1
CC(C)(C)C(O)CC=O>>C=CO.CC(C)(C)C=O  39 ± 1
CC(C)(C)C(O)CC=O>>CC(C)(C)[C@@H]1C[C@@H](O)O1  52 ± 1
CC(C)(C)C(O)CC=O>>CC(C)(C)[C@@H]1C[C@H](O)O1  53 ± 1
CC(C)(C)C(O)CC=O>>CC(C)(C)/C=C/C=O.O  61 ± 1
CC(C)(C)C(O)CC=O>>CC(C)(C)C(O)/C=C/O  72 ± 1
CC(C)(C)C(O)CC=O>>CC1(C)C[C@@H](O)C[C@H]1O  78 ± 1